Lowest calculated barriers found (gas phase, electronic energies; products apart; from a machine-learned potential)

C=CC(CCl)O/C=C/CF

| product | reaction energy (kJ/mol) | barrier (kJ/mol) | kind |
|---|---|---|---|
| O=CC(CF)C/C=C/CCl | -74 ± 3 | 121 ± 3 | [3,3] sigmatropic shift |
| O=CC(CF)C/C=C\CCl | -69 ± 3 | 136 ± 3 | [3,3] sigmatropic shift |
| FCC1CC=C(CCl)OC1 | -109 ± 3 | 281 ± 3 |  |
| C=C=COC(C=C)CCl.F | 108 ± 3 | 316 ± 3 | loss of hydrogen fluoride |

C=CC(O/C=C/C(F)F)B(O)O

| product | reaction energy (kJ/mol) | barrier (kJ/mol) | kind |
|---|---|---|---|
| O=CC(C/C=C/B(O)O)C(F)F | -68 ± 4 | 141 ± 4 | [3,3] sigmatropic shift |
| OB(O)C1=CCC(C(F)F)CO1 | -124 ± 4 | 261 ± 4 |  |
| OB1OCCC1O/C=C/C(F)F | -20 ± 4 | 337 ± 4 |  |

C=CC(CN)O/C=C/N(C)C

| product | reaction energy (kJ/mol) | barrier (kJ/mol) | kind |
|---|---|---|---|
| CN(C)C(C=O)C/C=C\CN | -58 ± 3 | 145 ± 3 | [3,3] sigmatropic shift |

C=CC(O/C=C/N)C1CC1

| product | reaction energy (kJ/mol) | barrier (kJ/mol) | kind |
|---|---|---|---|
| NC(C=O)C/C=C\C1CC1 | -82 ± 3 | 126 ± 3 | [3,3] sigmatropic shift |
| C=CC(OCC=N)C1CC1 | -5 ± 3 | 279 ± 3 | [1,3] hydrogen shift |
| C=CCC(C=C)O/C=C/N | -23 ± 3 | 293 ± 9 |  |